Computed reactions, easiest found (gas phase, no zero-point energy; products apart; closed-shell steps only; machine-learned potential, ±0.03 eV)

{"reactant": "CCSC(=C=O)C#CF", "reactions_ev": [{"product": "C=C.O=CC(=S)C#CF", "barrier": 2.41, "reaction_energy": 1.15, "type": "loss of ethylene"}, {"product": "CC=S.OC#CC#CF", "barrier": 2.77, "reaction_energy": 2.18}]}

{"reactant": "C=C=N/C(O)=C(\\F)CC", "reactions_ev": [{"product": "C=C1N=C(O)C1(F)CC", "barrier": 1.65, "reaction_energy": -0.58, "type": "ring closure (ring of 4)"}, {"product": "C=C=N.CCC(F)=C=O", "barrier": 2.09, "reaction_energy": 1.13}, {"product": "C#C/N=C(/O)C(F)CC", "barrier": 2.37, "reaction_energy": -0.1, "type": "[1,5] hydrogen shift"}, {"product": "C.C=C=NC(=O)C(=C)F", "barrier": 2.96, "reaction_energy": 0.25, "type": "loss of methane"}, {"product": "C#CN=C=C(F)CC.O", "barrier": 3.08, "reaction_energy": 1.9, "type": "loss of water"}]}

{"reactant": "C/C(=C/O)C(C)(F)CF", "reactions_ev": [{"product": "C/C(C=O)=C(/C)CF.F", "barrier": 1.32, "reaction_energy": 0.36, "type": "loss of hydrogen fluoride"}, {"product": "C=C(CF)/C(C)=C\\O.F", "barrier": 2.59, "reaction_energy": 0.82, "type": "loss of hydrogen fluoride"}, {"product": "CC(=C/O)/C(C)=C/F.F", "barrier": 2.69, "reaction_energy": 0.66, "type": "loss of hydrogen fluoride"}, {"product": "CC(=C/O)/C(C)=C\\F.F", "barrier": 2.86, "reaction_energy": 0.6, "type": "loss of hydrogen fluoride"}, {"product": "C[C@@H](C=O)[C@@](C)(F)CF", "barrier": 2.88, "reaction_energy": -0.26, "type": "[1,3] hydrogen shift"}, {"product": "C/C(F)=C(/C)C=O.CF", "barrier": 3.06, "reaction_energy": 0.66, "type": "loss of fluoromethane"}, {"product": "C.C/C(C=O)=C(\\F)CF", "barrier": 3.25, "reaction_energy": 0.75, "type": "loss of methane"}]}

{"reactant": "NN1C=COC1(N)F", "reactions_ev": [{"product": "N=C(F)N(N)/C=C\\O", "barrier": 1.27, "reaction_energy": 0.17}, {"product": "N=C(F)OC/C=N/N", "barrier": 2.73, "reaction_energy": 0.3}]}